Calculated reactions (gas phase, no zero-point energy; relative to separate molecules; closed-shell steps only; machine-learned potential)

Start: CC/N=N\C(=O)C(C)=N
1. C/C=N/N=C(\O)C(C)=N; barrier 33.3 ± 0.7 kcal/mol
2. C/C=[NH+]/N=C(\[O-])C(C)=N; barrier 54.8 ± 0.6 kcal/mol

Start: CC(C)(C)OC(=[OH+])[SiH2]Cl
1. CC(C)COC(=[OH+])[SiH2]Cl; barrier 36.0 ± 0.6 kcal/mol
2. CC(C)(C)O[C][OH+][SiH2]Cl; barrier 43.4 ± 0.6 kcal/mol
3. CC(C)=[O+]C(C)(O)[SiH2]Cl; barrier 69.0 ± 0.7 kcal/mol
4. CC(C)(C[SiH2]Cl)OC=[OH+]; barrier 71.1 ± 0.6 kcal/mol
5. CC/C(C)=[O+]\C(O)[SiH2]Cl; barrier 82.1 ± 0.6 kcal/mol

Start: CCN(C)SC(C)O
1. CC(O)=S.CCNC; barrier 58.1 ± 0.6 kcal/mol
2. CCN(C)C(C)SO; barrier 69.2 ± 0.7 kcal/mol
3. C=CSN(C)CC.O; barrier 70.5 ± 0.6 kcal/mol
4. C.CCN(C)SC=O; barrier 90.9 ± 0.6 kcal/mol

Start: COC(=O)CF.[CH2-][S+](C)C
1. CO/C([O-])=C\F.C[S+](C)C; barrier 20.9 ± 0.7 kcal/mol
2. COC([O-])(F)CC[S+](C)C; barrier 27.0 ± 0.7 kcal/mol
3. CC[S+](C)C.O=C([O-])CF; barrier 53.0 ± 0.7 kcal/mol
4. [CH2-][S+](C)CC(O)(CF)OC; barrier 76.9 ± 0.8 kcal/mol
5. CO.[CH2-][S+](C)CC(=O)CF; barrier 78.9 ± 0.8 kcal/mol

Start: CC#C[C@](C)(O)[C@@H](C)C=C=N
1. C=C=C=C(C)C(C)C=C=N.O; barrier 73.0 ± 0.8 kcal/mol
2. C/C=C1\[C@](C)(O)[C@@]1(C)C=C=N; barrier 76.3 ± 2.1 kcal/mol
3. C/C=C1/O[C@]1(C)[C@@H](C)C=C=N; barrier 76.7 ± 0.8 kcal/mol
4. C#CC.CC(=O)C(C)C=C=N; barrier 79.7 ± 0.8 kcal/mol
5. CC1=C[C@@](C)([C@@H](C)C=C=N)O1; barrier 101.7 ± 0.8 kcal/mol

Start: C#CN(NCC)C(=C)C
1. C=C=NC(=C)C.CC=N; barrier 36.0 ± 0.6 kcal/mol
2. C#CN=C(C)C.CC=N; barrier 41.4 ± 0.7 kcal/mol
3. C#CC.C=C=NNCC; barrier 61.8 ± 0.6 kcal/mol
4. C=[C-]/[N+](=N\CC)C(=C)C; barrier 63.2 ± 0.6 kcal/mol
5. C=C=C.C=C=NNCC; barrier 64.9 ± 0.7 kcal/mol